Lowest calculated barriers found (electronic energies, gas phase; products apart; closed-shell steps only)

# COO/C=C/SC

| product | reaction energy (kJ/mol) | barrier (kJ/mol) |
|---|---|---|
| C=O.CSCC=O | -227 ± 2 | 40 ± 2 |

---

# O=C/C=C\N[N+](=O)[O-]

| product | reaction energy (kJ/mol) | barrier (kJ/mol) |
|---|---|---|
| O=[N+]([O-])/N=C/C=C\O | 12 ± 2 | 35 ± 2 |
| O=C/C=C\N=[N+](/[O-])O | 54 ± 2 | 180 ± 2 |
| N=CC(C=O)ON=O | -1 ± 2 | 203 ± 9 |

---

# C#CC/C=C/C#CC

| product | reaction energy (kJ/mol) | barrier (kJ/mol) |
|---|---|---|
| CC#CC1C=CC=C1 | -121 ± 1 | 279 ± 1 |
| C#CC#CC.C=C=C | 147 ± 1 | 279 ± 1 |